Computed reactions, easiest found (electronic energies, gas phase; reactants and products apart; closed-shell steps only)

# O=C/N=C1\COC(=O)C1
- O=C1CC(/N=C\O)=CO1: barrier 30.4 ± 0.6 kcal/mol, energy change 4.4 ± 0.6 kcal/mol
- O=C1C[C@@H]2N=CO[C@@H]2O1: barrier 53.5 ± 0.6 kcal/mol, energy change -12.4 ± 0.6 kcal/mol
- O=CNC1=CC(=O)OC1: barrier 66.4 ± 0.6 kcal/mol, energy change -15.0 ± 0.6 kcal/mol
- O=C/N=C1/C=C(O)OC1: barrier 70.2 ± 0.6 kcal/mol, energy change 6.5 ± 0.6 kcal/mol
- N=C1COC(=O)C1.[C-]#[O+]: barrier 75.0 ± 0.6 kcal/mol, energy change 1.5 ± 0.6 kcal/mol
- O=CC/C(C=O)=N/C=O: barrier 84.3 ± 0.6 kcal/mol, energy change 23.4 ± 0.6 kcal/mol

* * *

# CC1CC1=O.FCC1(Br)CS1
- CCCC(=O)[C@@H]1S[C@]1(Br)CF: barrier 62.4 ± 0.8 kcal/mol, energy change -48.2 ± 0.8 kcal/mol

* * *

# C=C(C)S[C@@H](C)[C@](C)(O)CC
- CC[C@@]1(C)OC(C)(C)S[C@H]1C: barrier 53.9 ± 0.8 kcal/mol, energy change -14.4 ± 0.8 kcal/mol
- CC[C@@](C)(O)[C@H](C)CC(C)=S: barrier 72.6 ± 2.1 kcal/mol, energy change -2.5 ± 0.8 kcal/mol
- C=C(C)SCC.CCC(C)=O: barrier 88.8 ± 0.8 kcal/mol, energy change 9.9 ± 0.8 kcal/mol
- C=C(C)SC(C)C(C)=O.CC: barrier 89.1 ± 0.8 kcal/mol, energy change 10.0 ± 0.8 kcal/mol
- C.C=C(C)SC(C)C(=O)CC: barrier 91.1 ± 0.8 kcal/mol, energy change 8.1 ± 0.8 kcal/mol
- C#CC.CC[C@@](C)(O)[C@H](C)S: barrier 91.9 ± 0.8 kcal/mol, energy change 35.7 ± 0.8 kcal/mol
- C[C@@H]1CCC[C@@](C)(O)[C@H](C)S1: barrier 102.0 ± 0.8 kcal/mol, energy change -13.9 ± 0.8 kcal/mol
- C.C=C(C)S/C(C)=C(\O)CC: barrier 107.2 ± 0.8 kcal/mol, energy change 12.6 ± 0.8 kcal/mol